[1,3] shift of a group, calculated (electronic energies, gas phase; closed-shell steps only; from a machine-learned potential)

barrier, reaction energy in kJ/mol
CC(C)(OCS)/C(N)=C1/CS1>>C=C1SC1(N)C(C)(C)OCS  122 ± 9  -3 ± 3
O=C(Cl)C1=NN2CC12>>O=C(Cl)[C@@]12C[C@@H]1N=N2  131 ± 2  5 ± 2
C=C1SC1C(C)=O>>CC(=O)C1CC1=S  158 ± 9  36 ± 2
O=C(Cl)C#CC(O)Cl>>O=C=C=C(Cl)C(O)Cl  166 ± 2  -3 ± 2
CC(=C=O)[C@@]1(Br)O[C@H]1C>>CC1=C(Br)OC(C)C1=O  189 ± 3  -144 ± 3
S=C=C(Br)C1CN1>>S=C1CNC=C1Br  189 ± 2  -173 ± 2
O=C(Cl)C#CC(O)Cl>>O=C(Cl)C(Cl)=C=CO  203 ± 2  -10 ± 2
NC1(N=C=S)CCC1>>NC(=S)N=C1CCC1  205 ± 2  3 ± 2
CC=C(CCl)CCl>>C=C(CCl)C(C)Cl  211 ± 2  -2 ± 2
CO/C(F)=C/CCCl>>CC(CCCl)C(=O)F  236 ± 9  -140 ± 2
C[C@@H]1CC=C1[C@@H](C)S>>C/C=C1/[C@H](C)C[C@H]1S  239 ± 9  -9 ± 2
C=NC(C)(F)SC>>CSC/N=C(\C)F  257 ± 9  -20 ± 2
CCC(OC)C(Br)=C=O>>CCC(=O)/C(Br)=C/OC  268 ± 3  -48 ± 3
CNCC#CC(F)Cl>>CNCC(F)=C=CCl  277 ± 2  -1 ± 2
CCC(F)(NN)/C(Br)=C/O>>CC/C(F)=C(/Br)C(O)NN  288 ± 9  34 ± 3